Calculated reactions, lowest barriers found (electronic energies, gas phase; relative to separate molecules; from a machine-learned potential)

product, barrier, reaction energy (kJ/mol)

Start: O=C1N[SiH2]1
N=C1O[SiH2]1	195 ± 1	+11 ± 1  ([1,3] shift of a group)
OC1=N[SiH2]1	228 ± 1	+38 ± 1  ([1,3] hydrogen shift)

* * *

Start: C=NC(=N)CC.F[C@]1(Cl)S[C@H]1S
CC/C(N)=N/C[C@@]1(S)S[C@]1(F)Cl	104 ± 4	-132 ± 4  (addition)